Ring closure (ring of 6), calculated (gas phase, electronic energies; closed-shell steps only; from a machine-learned potential)

reaction energy in kcal/mol
C=C=C(C)/N=N\CN=S → C=C1C(C)=[N+]=NCN1[S-]: -34.9 ± 2.1
C#CC1=C(C=C=O)C(=O)CN1 → O=C1C=C=C2NCC(=O)C2=C1: +11.2 ± 2.1
C=C/C=N\C(=C)F → FC1=NC=CCC1: -25.9 ± 0.5
CSC(CN)(CCl)SN=O → CSC1(CCl)C[NH2+]O[N-]S1: +61.1 ± 0.7
CCC(=O)C(=S)[C@@H](N)[C@@H](C)S → CCC1=C([S-])C(N)C(C)[SH+]O1: +54.7 ± 0.8
C=CC#CC#CN=S → S=NC1=C=C=C=CC1: +44.5 ± 2.1